Computed reactions and barriers (gas phase, no zero-point energy; products apart; closed-shell steps only; machine-learned potential)

C=C[C:1](C=[O:2])(CF)[O:3][CH2:4]C>>C=C/[C:1](=C\[OH:2])CF.C[CH:4]=[O:3]
broken C1–O3, C4–H5; formed O2–H5
activation energy 2.46 ± 0.03 eV; energy change 0.28 ± 0.03 eV

C=C[C:1](CF)([CH:2]=[O:3])[O:4][CH2:5]C>>C=C[C:1]1(CF)[CH2:2][O:3]1.C[CH:5]=[O:4]
broken C1–O4, C5–H6; formed C1–O3, C2–H6
activation energy 3.10 ± 0.03 eV; energy change 1.01 ± 0.03 eV

C=CC(CF)(OC[CH3:3])[CH:1]=[O:2]>>C=C[C@@]1(CF)OC[CH2:3][C@@H:1]1[OH:2]
broken C3–H4; formed C1–C3, O2–H4
activation energy 3.50 ± 0.03 eV; energy change -0.45 ± 0.03 eV

N#CC([NH:3][CH2:2]C=[CH2:1])=[CH2:4]>>N#CC(=[NH:3])[CH2:4][CH2:1]C=[CH2:2]
broken C2–N3; formed C1–C4
activation energy 1.35 ± 0.02 eV; energy change -0.30 ± 0.02 eV

C=C[CH2:1]NC(C#N)=[CH2:2]>>C=C/[CH:1]=[NH+]/[C-](C#N)[CH3:2]
broken C1–H3; formed C2–H3
activation energy 1.93 ± 0.02 eV; energy change 0.53 ± 0.02 eV

C=CC[NH:1]C(C#N)=[CH2:2]>>C=CC/[N:1]=C(\C#N)[CH3:2]
broken N1–H3; formed C2–H3
activation energy 2.78 ± 0.02 eV; energy change -0.16 ± 0.02 eV

C=C[CH2:1][NH:2][C:3](=C)C#[N:4]>>C=C[CH:1]=[NH:2].C=[C:3]=C=[NH:4]
broken C1–H5, N2–C3; formed N4–H5
activation energy 3.20 ± 0.02 eV; energy change 2.34 ± 0.02 eV

C=[CH:1]CNC(C#[N:3])=[CH2:2]>>C=[C:1]1CNC(=C=[NH:3])[CH2:2]1
broken C1–H4; formed C1–C2, N3–H4
activation energy 4.01 ± 0.03 eV; energy change 0.69 ± 0.02 eV

C=CC[NH:1]C(=C)[C:2]#[N:3]>>C=CC[N:1]1C(=C)[C:2]1=[NH:3]
broken N1–H4; formed N1–C2, N3–H4
activation energy 4.12 ± 0.02 eV; energy change 1.88 ± 0.02 eV

CO/C=C/C(C)([NH:1]C)[SH:2]>>CO/C=C/C(C)([NH2+:1]C)[S-:2]
broken S2–H3; formed N1–H3
activation energy 1.25 ± 0.03 eV; energy change 0.66 ± 0.03 eV

CN[C:1](C)([SH:2])/[CH:3]=C/OC>>CN[C:1](C)=[S:2].COC=[CH2:3]
broken C1–C3, S2–H4; formed C3–H4
activation energy 2.44 ± 0.09 eV; energy change -0.02 ± 0.03 eV

CNC(C)([SH:1])/[CH:2]=[CH:3]/OC>>CN[C@]1(C)[S:1][C@H:2]1[CH2:3]OC
broken S1–H4; formed S1–C2, C3–H4
activation energy 2.75 ± 0.03 eV; energy change -0.08 ± 0.03 eV

C/C=N/[C@@H:1]([Cl:2])[C@@H:3](C)CC=O>>C/C=N/[CH:1]=[C:3](\C)CC=O.[ClH:2]
broken C1–Cl2, C3–H4; formed Cl2–H4
activation energy 1.53 ± 0.03 eV; energy change 0.66 ± 0.03 eV

C/C=N/[C@@H](Cl)[C@@H:1]([CH3:2])[CH2:3]C=[O:4]>>C(=[CH2:3])[OH:4].C/C=N/C(Cl)[CH:1]=[CH2:2]
broken C1–C3, C2–H5; formed O4–H5
activation energy 2.79 ± 0.03 eV; energy change 1.50 ± 0.03 eV

C/C=N/[C@@H](Cl)[C@@H](C)[CH2:1]C=[O:2]>>C/C=N/[C@@H](Cl)[C@@H](C)/[CH:1]=C/[OH:2]
broken C1–H3; formed O2–H3
activation energy 3.05 ± 0.03 eV; energy change 0.35 ± 0.03 eV

C/C=N/[C@@H](Cl)[C@@H:1](C)[CH2:2][CH:3]=O>>C/C=N/C(Cl)[C:1](C)=[CH2:2].O=[CH2:3]
broken C1–H4, C2–C3; formed C3–H4
activation energy 3.22 ± 0.03 eV; energy change 1.38 ± 0.03 eV

C=C(OC(=O)[CH3:2])[O-:1]>>C=C(OC([O-])=[CH2:2])[OH:1]
broken C2–H3; formed O1–H3
activation energy 1.09 ± 0.01 eV; energy change 0.71 ± 0.01 eV

CC[C@@](C)(N[C@@:2](C)(SC)[SiH3:3])[NH2:1]>>CC[C@@](C)(N[C@@H:2](C)SC)[NH:1][SiH3:3]
broken N1–H4, C2–Si3; formed N1–Si3, C2–H4
activation energy 2.34 ± 0.03 eV; energy change -0.62 ± 0.03 eV

CC[C@](C)(N)[NH:1][C@@](C)(SC)[SiH3:2]>>CC[C@](C)(N)[NH2+:1][C@@](C)(SC)[SiH2-:2]
broken Si2–H3; formed N1–H3
activation energy 2.39 ± 0.03 eV; energy change 1.74 ± 0.03 eV

CC[C@:1](N[C@](C)([SiH3])SC)([CH3:2])[NH2:3]>>CC[C:1](NC(C)([SiH3])SC)=[CH2:2].[NH3:3]
broken C1–N3, C2–H4; formed N3–H4
activation energy 3.54 ± 0.03 eV; energy change 0.60 ± 0.03 eV